Computed reactions, easiest found (electronic energies, gas phase; products apart)

reaction, barrier, reaction energy (kcal/mol)
CCN1NNOC1C -> CC/N=[NH+]\[NH-].CC=O | 17.4 ± 0.6 | -5.8 ± 0.6
CCN1NNOC1C -> CCNC(C)ON=N | 60.8 ± 2.1 | -20.7 ± 0.6